[1,3] hydrogen shift: 10 computed examples (gas phase, electronic energies; closed-shell steps only)

(reaction energy, barrier; kJ/mol)
- CCCC(=O)C(=O)CO → CCCC(=O)/C(O)=C\O: +4 ± 2, 297 ± 2
- C[C@H](S)/N=C/N[C@H](C)Cl → C[C@H]([S-])N/C=[NH+]\[C@H](C)Cl: +82 ± 3, 134 ± 3
- N=C(CCS)C(N)S → N/C(=C/CS)C(N)S: +18 ± 2, 292 ± 2
- C/N=C(\C)C[SiH3] → CN/C(C)=C\[SiH3]: +10 ± 2, 234 ± 2
- CC1=NC[C@H](C)C[C@@H]1N=O → CC1=NCC(C)C/C1=N/O: -68 ± 3, 245 ± 3
- CCC(C)(C(=O)Br)/C(N)=C\N → CCC(C)(C(=N)CN)C(=O)Br: -16 ± 3, 256 ± 3
- CC(F)C(Cl)=C=C=C=NO → CC(F)C(Cl)=C=C=CN=O: +2 ± 3, 237 ± 3
- NCCCC(=S)CO → NCC/C=C(\S)CO: +24 ± 2, 281 ± 2
- N/C=C(/O)P → NCC(=O)P: -35 ± 1, 249 ± 2
- CC1(N(S)S)CC1=N → CC1(N([S-])[SH2+])CC1=N: +185 ± 2, 197 ± 2